Calculated reactions (gas phase, electronic energies; relative to separate molecules; from a machine-learned potential)

{"reactant": "C=C[C@@H]1C[C@@H](Br)CO1", "reactions_kj_mol": [{"product": "C/C=C\\CC(Br)C=O", "barrier": 220, "error": 2}, {"product": "Br.C=CC1CC=CO1", "barrier": 231, "error": 2, "type": "loss of hydrogen bromide"}, {"product": "Br.C=CC1C=CCO1", "barrier": 231, "error": 2, "type": "loss of hydrogen bromide"}, {"product": "C=C[C@@H]1CC[C@@H](Br)O1", "barrier": 239, "error": 2}, {"product": "C=C[C@H]1OCC[C@@H]1Br", "barrier": 288, "error": 2}, {"product": "C=C/C=C/C(Br)CO", "barrier": 323, "error": 2}, {"product": "C/C=C/CC(Br)C=O", "barrier": 330, "error": 2}]}


{"reactant": "C1=C=C2CC(C=1)O2", "reactions_kj_mol": [{"product": "C=C1C#CC=CO1", "barrier": 4, "error": 8, "type": "ring opening"}, {"product": "O=C1C#CC=CC1", "barrier": 4, "error": 9, "type": "ring opening"}, {"product": "C#CC#CCC=O", "barrier": 60, "error": 9}]}


{"reactant": "COC1(C)BN1.Cc1cc(Cl)n(F)n1", "reactions_kj_mol": [{"product": "CO[C@@]1(C)NB1N1C(C)=C[C@@H](Cl)N1F", "barrier": 117, "error": 4, "type": "addition"}, {"product": "CO[C@@]1(C)BN1[C@@]1(Cl)C=C(C)NN1F", "barrier": 211, "error": 4, "type": "addition"}]}


{"reactant": "C/C(=N/P(C)CF)NCl", "reactions_kj_mol": [{"product": "CC(=N)N=P(C)(Cl)CF", "barrier": 91, "error": 9, "type": "[1,4] shift of a group"}, {"product": "C.CC(/N=P\\CF)=N\\Cl", "barrier": 200, "error": 3, "type": "loss of methane"}, {"product": "C/P=N/C(C)=N/Cl.CF", "barrier": 204, "error": 3, "type": "loss of fluoromethane"}]}